Isomers by computed energy, kcal/mol (gas phase, electronic energies; best shapes found)

CC#C[C@H](C=C=S)[C@H](C)O  0.0
CC#C[C@@H]1/C(=C\S)O[C@H]1C  3.9 ± 0.7
C/C=C1/O[C@@H](C)[C@H]1C#CS  6.9 ± 0.7
C/C=C1/C(=C=S)[C@@H]1[C@H](C)O  9.2 ± 0.7
CC#C[C@H](C#CS)[C@H](C)O  14.1 ± 0.7
C=C=C1/C(=C/S)[C@@H]1[C@H](C)O  23.2 ± 0.7

C[C@H](CF)[C@@H]1CCNC1  0.0
C=NC[C@@H](C)[C@H](C)CF  11.2 ± 0.6
C=NCCCC(C)CF  11.7 ± 0.6
CC(CF)[C-]1CC[NH2+]C1  66.2 ± 0.6

C[C@H](N)[C@H]1P=CC=C1N  0.0
C[C@H](N)[C@H]1PC=CC1=N  6.5 ± 0.6
C=CP[C@@H](C#N)[C@H](C)N  14.9 ± 0.6
C[C@@]1(N)[C@H]2CC(=N)[C@@H]1P2  16.5 ± 0.6

CC(=N)N1CNCOC1  0.0
C[C@]1(N)[C@H]2NCN1CO2  3.4 ± 0.6
C=NCN(CO)C(C)=N  6.5 ± 0.6

CC#CSCCNP  0.0
CC1[C]SCCNP1  9.3 ± 0.6
CC1[C]SCCN1P  19.2 ± 0.6

S=CCC1C=CCC1  0.0
C=CSC1C=CCC1  1.4 ± 0.6
C=C[SH+]C1=C[CH-]CC1  59.8 ± 0.6

C/N=C(\C)CC1CCCC1=O  0.0
C/C=C/C(O)=C\C/C(C)=N/C  25.6 ± 0.8
C=CC/C(O)=C\C/C(C)=N/C  30.4 ± 0.8
C/N=C(\C)C/C=C(/O)C1CC1  37.3 ± 0.8

CNCC(C)(Cl)/N=C\S  0.0
CNC/C(C)=N/CSCl  8.4 ± 0.6
CNC/C(C)=N/[CH-][SH+]Cl  33.0 ± 0.6

CSC(=O)NCF  0.0
CSC1(CF)NO1  72.6 ± 0.5
CSC1(OF)CN1  119.6 ± 0.5

C[C@H]1[C@H]2C=COC(=O)[C@@H]12  0.0
C=CC1C=CCOC1=O  1.9 ± 0.4
C=CC1=C(O)OCC=C1  11.8 ± 0.4
C1=CC2=CCOC2OC1  13.6 ± 0.4
C=CC(C=O)/C=C\C=O  22.0 ± 0.4